Easiest reactions found, calculated (gas phase, no zero-point energy; products apart; closed-shell steps only; machine-learned potential)

reaction, barrier, reaction energy (kcal/mol)
CCC1=CCNC1Cl -> CCC1=CCN=C1.Cl | 16 ± 1 | +11 ± 1
CCC1=CCNC1Cl -> C=CC(Cl)(C=N)CC | 66 ± 1 | +15 ± 1
CCC1=CCNC1Cl -> C=C[C@@]1(CC)N[C@H]1Cl | 76 ± 2 | +29 ± 1
CCC1=CCNC1Cl -> CC[C@@H]1[C@@H]2CN[C@]12Cl | 80 ± 1 | +40 ± 1
C/C(F)=C1/SCCC1C -> C=C=C1SCCC1C.F | 72 ± 1 | +27 ± 1
C/C(F)=C1/SCCC1C -> C=C[C@@H](C)C(=S)[C@@H](C)F | 82 ± 1 | +20 ± 1
C/C(F)=C1/SCCC1C -> C.C=C(F)C1=CCCS1 | 84 ± 1 | +20 ± 1
C/C(F)=C1/SCCC1C -> CC1=C(F)SCCC1C | 105 ± 1 | +3 ± 1